Calculated reactions, lowest barriers found (gas phase, no zero-point energy; relative to separate molecules; closed-shell steps only)

Start: FCc1cccnc1Br

| product | barrier (kcal/mol) | reaction energy (kcal/mol) |
|---|---|---|
| F/C=C1/C=CCN=C1Br | 88.8 ± 0.6 | 28.2 ± 0.6 |
| F/C=C1\C=CCN=C1Br | 89.4 ± 0.7 | 23.1 ± 0.6 |
| C=C1C=CC(F)N=C1Br | 89.7 ± 0.7 | 21.4 ± 0.6 |
| FCc1cc[c-][nH+]c1Br | 90.0 ± 0.6 | 45.2 ± 0.6 |

Start: C[C@@]1(C#N)N(N)[C@@]12CS2

| product | barrier (kcal/mol) | reaction energy (kcal/mol) |
|---|---|---|
| CC(=C=N)C1(N=N)CS1 | 31.8 ± 0.6 | 1.5 ± 0.6 |
| CC1(C#N)N=C1CSN | 49.8 ± 2.1 | -19.7 ± 0.6 |

Start: C=CC=C.CC(=O)OC1=CCC1

| product | barrier (kcal/mol) | reaction energy (kcal/mol) |
|---|---|---|
| C=C[C@@H](C)[C@@H]1CC=C1OC(C)=O | 35.0 ± 0.5 | -22.6 ± 0.5 |
| C=C[C@@H](C)[C@]1(OC(C)=O)C=CC1 | 37.1 ± 0.5 | -21.7 ± 0.5 |
| CC1(OC2=CCC2)CC=CCO1 | 38.0 ± 0.5 | -11.9 ± 0.5 |
| C/C=C\CCC(=O)OC1=CCC1 | 52.7 ± 2.1 | -20.6 ± 0.5 |